Calculated relative energies of isomers, kcal/mol (gas phase, no zero-point energy; best shapes found)

CB(CNS)CC(C)Cl < CB(CNS)C(C)CCl < C=[N+](S)[BH-](C)C(C)CCl
0.0, 2.7 ± 0.6, 9.4 ± 0.6

CC[Si](C)(Cl)CN < CC[C@@H](N)[Si@H](C)Cl < CC[Si](C)(N)CCl < CC[Si@H](C)[C@@H](N)Cl
0.0, 8.2 ± 0.5, 8.3 ± 0.5, 35.3 ± 0.5

CC1(Cl)CC1=O < COC1C=C1Cl < COC1=C(Cl)C1 < C=C(Cl)[C]OC
0.0, 31.8 ± 0.4, 34.2 ± 0.4, 46.5 ± 0.4

C[C@H]1CC=C(CC#N)C[C@@H]1OC(F)(F)F < C=C[C@H]1C[C@H](OC(F)(F)F)CC[C@@H]1C#N < C=C[C@H](CC#N)C[C@@H](C=C)OC(F)(F)F < C=C=NC/C=C/CC(C=C)OC(F)(F)F
0.0, 4.2 ± 1.1, 27.3 ± 1.1, 58.7 ± 1.1

CS[C@@H]1CC(C)=CC[C@@H]1C < C=C[C@@H]1CCC[C@H](SC)C1 < C=C[C@H](C)C[C@H](C=C)SC
0.0, 3.9 ± 0.7, 25.1 ± 0.7

C[C@H]1CC=C(CF)C[C@H]1C(F)(F)F < FCC1=CCCCC(C(F)(F)F)C1 < C=C[C@H](CF)C[C@H](C=C)C(F)(F)F
0.0, 4.4 ± 0.9, 25.4 ± 0.9